Computed reactions and barriers (electronic energies, gas phase; products apart; closed-shell steps only; from a machine-learned potential, ±0.6 kcal/mol)

CN1OCC[C@@H]1[C@H:2]([O:1]C)[OH:3] → CN1OCCC1[CH:2]=[O:3].C[OH:1] (loss of methanol): broken O1–C2, O3–H4; formed O1–H4; Ea = 48.9 kcal/mol; ΔE = 16.4 kcal/mol

CO[C@H](O)[C@H]1CC[O:1][N:2]1[CH3:3] → CO[C@H](O)[C@@H](CC[OH:1])[N:2]=[CH2:3] (rearrangement): broken O1–N2, C3–H4; formed O1–H4; Ea = 58.9 kcal/mol; ΔE = -21.8 kcal/mol

CO[C@H:1]([OH:2])[C@H:3]1CCON1C → CO/[CH:1]=[C:3]1/CCON1C.[OH2:2] (loss of water): broken C1–O2, C3–H4; formed O2–H4; Ea = 80.3 kcal/mol; ΔE = 21.1 kcal/mol

---

CO[C@@]1([C@H:1]([NH2:2])[F:3])[BH2-][NH2+]1 → COC1([CH:1]=[NH:2])[BH2-][NH2+]1.[FH:3] (loss of hydrogen fluoride): broken C1–F3, N2–H4; formed F3–H4; Ea = 41.3 kcal/mol; ΔE = 15.0 kcal/mol

C[O:3][C@@:1]1([C@H](N)F)[BH2-][NH2+:2]1 → C[OH:3].NC(F)[C:1]1=[NH+:2][BH2-]1 (loss of methanol): broken C1–O3, N2–H4; formed O3–H4; Ea = 48.4 kcal/mol; ΔE = 36.3 kcal/mol

---

CN1[CH2:1][C:2]1(N)OCF → C/[N+]([CH2-:1])=[C:2](/N)OCF (ring opening): broken C1–C2; Ea = 46.2 kcal/mol; ΔE = 26.5 kcal/mol

NC1(OCF)[N:2]([CH3:1])[CH2:3]1 → NC(OCF)([N:2]=[CH2:1])[CH3:3] (rearrangement): broken C1–H4, N2–C3; formed C3–H4; Ea = 68.2 kcal/mol; ΔE = -17.6 kcal/mol